Computed reactions, easiest found (electronic energies, gas phase; products apart; ±0.5 kcal/mol)

Start: C=C(OC)C(N)F
→ C=C(C=N)OC.F: activation energy 45.7 kcal/mol, reaction energy 14.9 kcal/mol
→ CO[C@@]1(C)N[C@@H]1F: activation energy 65.2 kcal/mol, reaction energy 16.4 kcal/mol
→ CCC(=O)C(N)F: activation energy 81.8 kcal/mol, reaction energy -20.3 kcal/mol
→ C=COC.N=CF: activation energy 108.6 kcal/mol, reaction energy 21.3 kcal/mol